Calculated reaction energies (gas phase, no zero-point energy; products apart; closed-shell steps only; ±2 kJ/mol)

Reactions of [BH3-][N+]#CCC=C
1. BN[C@]12C[C@H]1C2; ΔE = 9 kJ/mol
2. C#C.[BH3-][NH+]=C=C; ΔE = 259 kJ/mol

Reactions of CC(=O)C(C=O)N=N
1. CC(=O)/C(C=O)=N/N; ΔE = -76 kJ/mol
2. C=C=O.N=N/C=C/O; ΔE = 116 kJ/mol
3. C=C=O.N/N=C/C=O; ΔE = 67 kJ/mol
4. CC(=O)/C(C=O)=N\N; ΔE = -78 kJ/mol
5. C/C(O)=C(/C=O)N=N; ΔE = -43 kJ/mol

Reactions of C=CB1CC1(C)Cl
1. C=CBCC(=C)Cl; ΔE = -49 kJ/mol
2. C=CB(C)C(=C)Cl; ΔE = -99 kJ/mol
3. C=C(Cl)C/B=C/C; ΔE = 29 kJ/mol

Reactions of C=C(CC)C(C)OCC
1. C/C=C(/C)CC.CC=O; ΔE = 23 kJ/mol
2. C/C=C(\C)CC.CC=O; ΔE = 23 kJ/mol
3. C=C.C=C(CC)C(C)O; ΔE = 86 kJ/mol
4. C=C(CC)C(C)=O.CC; ΔE = -7 kJ/mol